Calculated reaction path (gas phase, no zero-point energy; ±0.6 kcal/mol)

CC1(Cl)C(=N)C(F)=C1Br → C/C(Cl)=C(/Br)C(F)=C=N (ring opening)

Reactant (Å):
C -0.058 1.003 1.295
C 0.481 0.086 0.226
Cl 2.106 -0.500 0.680
C -0.450 -1.061 -0.252
N -0.989 -2.088 0.240
C -0.443 -0.435 -1.578
F -1.050 -0.730 -2.696
C 0.389 0.556 -1.209
Br 1.151 2.007 -2.047
H -0.093 0.486 2.252
H 0.584 1.877 1.398
H -1.063 1.327 1.025
H -0.729 -2.194 1.219

Transition state (Å), 35.1 kcal/mol above it:
C -0.089 0.934 1.284
C 0.664 0.591 0.029
Cl 2.370 0.897 0.172
C -0.353 -1.348 -0.287
N -0.136 -2.449 0.220
C -0.743 -0.527 -1.318
F -1.829 -0.675 -2.072
C 0.113 0.557 -1.265
Br 0.677 1.539 -2.756
H -1.159 0.815 1.128
H 0.228 0.299 2.111
H 0.121 1.967 1.564
H 0.063 -2.460 1.216

Product (Å), at 13.7 kcal/mol:
C 0.321 0.732 1.400
C 0.867 0.990 0.032
Cl 2.315 1.922 0.028
C -0.865 -1.493 -0.529
N -0.818 -2.607 -0.021
C -0.811 -0.346 -1.177
F -1.850 0.021 -1.959
C 0.327 0.554 -1.118
Br 1.037 1.012 -2.805
H -0.701 0.365 1.344
H 0.936 -0.000 1.923
H 0.340 1.654 1.977
H -1.170 -2.663 0.934

Bond lengths, start to saddle to product (Å; atoms in order): C2-C4 1.55, 2.21, 3.08